Computed reactions and barriers (electronic energies, gas phase; reactants and products apart; machine-learned potential)

CC(C)(C)CC(=[O:1])[O:2][O:3][CH3:4]>>CC(C)(C)CC([OH:1])=[O:2].[O:3]=[CH2:4]
broken O2–O3, C4–H5; formed O1–H5
activation energy 156 ± 2 kJ/mol   reaction energy -206 ± 2 kJ/mol

---

CC(C)C(N)(C=O)/[N:1]=C/[OH:2]>>CC(C)C(N)(C=O)[NH:1]C=[O:2]
broken O2–H3; formed N1–H3
activation energy 160 ± 3 kJ/mol   reaction energy -48 ± 3 kJ/mol

C[CH:1](C)[C:2](N)(/N=C/O)[CH:3]=O>>C[C:1](C)=[C:2](N)/N=C/O.O=[CH2:3]
broken C1–H4, C2–C3; formed C3–H4
activation energy 277 ± 3 kJ/mol   reaction energy 108 ± 3 kJ/mol

CC(C)[C:1](N)([CH:2]=O)/[N:3]=C/O>>CC(C)[C:1](N)=[C:2]=O.OC=[NH:3]
broken C1–N3, C2–H4; formed N3–H4
activation energy 282 ± 9 kJ/mol   reaction energy 107 ± 3 kJ/mol

CC(C(N)(C=O)/[N:2]=[CH:3]/O)[CH3:1]>>C[C@@H]1[C@@](N)(C=O)[NH:2][C@H:3](O)[CH2:1]1
broken C1–H4; formed C1–C3, N2–H4
activation energy 412 ± 3 kJ/mol   reaction energy -19 ± 3 kJ/mol

---

C[NH:1]CNC=O.FSS[C:3](F)=[O:2]>>C[N:1](CNC=O)[C:3](F)(SSF)[OH:2]
broken N1–H4; formed N1–C3, H4–O2
activation energy 118 ± 4 kJ/mol   reaction energy -41 ± 4 kJ/mol

CNC[NH:1]C=O.FSS[C:3](F)=[O:2]>>CNC[N:1](C=O)[C:3](F)(SSF)[OH:2]
broken N1–H4; formed N1–C3, H4–O2
activation energy 188 ± 4 kJ/mol   reaction energy -10 ± 4 kJ/mol

CNC[NH:1]C=[O:2].FSS[C:4](F)=[O:3]>>CNC/[N:1]=C\[O:2][C:4](F)(SSF)[OH:3]
broken N1–H5; formed O2–C4, H5–O3
activation energy 228 ± 4 kJ/mol   reaction energy 45 ± 4 kJ/mol

---

CCC(=C=C=[S:1])/C(P)=[CH:2]/F>>CCC1=C(P)[CH:2](F)[S:1]C#C1
formed S1–C2
activation energy 151 ± 3 kJ/mol   reaction energy 96 ± 3 kJ/mol

C[CH2:1]C(/C(P)=[CH:3]/F)=[C:2]=C=S>>C[CH:1]1/C(=C(/P)[CH2:3]F)[C:2]1=C=S
broken C1–H4; formed C1–C2, C3–H4
activation energy 255 ± 9 kJ/mol   reaction energy 66 ± 3 kJ/mol

F/C=C(\P)[C:3](=C=[C:4]=S)[CH2:2][CH3:1]>>F/C=C(\P)[C:3]#C[CH:4]=S.[CH2:1]=[CH2:2]
broken C1–H5, C2–C3; formed C4–H5
activation energy 266 ± 3 kJ/mol   reaction energy 136 ± 3 kJ/mol

CC[C:1](=C=[C:2]=S)/[C:3](=C/F)[PH2:4]>>CC[C:1]#C[CH:2]=S.FC=[C:3]=[PH:4]
broken C1–C3, P4–H5; formed C2–H5
activation energy 274 ± 3 kJ/mol   reaction energy 180 ± 3 kJ/mol